Calculated reaction path (gas phase, no zero-point energy; from a machine-learned potential, ±0.019 eV)

[SiH3]CC1(Cl)CO1 → C=C(Cl)CO[SiH3]

Start (Å)
Si 0.648 1.398 -0.888
C -0.255 -0.254 -0.950
C -0.690 -0.744 0.401
Cl -2.015 -1.917 0.328
C 0.172 -0.821 1.574
O -0.827 0.212 1.422
H -0.297 2.490 -0.608
H 1.268 1.621 -2.209
H 1.714 1.381 0.132
H -1.138 -0.122 -1.577
H 0.359 -1.017 -1.432
H -0.059 -1.557 2.331
H 1.195 -0.474 1.515

Saddle point (Å), 1.41 eV above the start
Si 0.302 1.355 -0.436
C -0.033 -0.562 -1.064
C -0.609 -0.991 0.152
Cl -2.231 -1.476 0.262
C 0.141 -0.740 1.386
O -0.337 0.582 1.232
H -0.794 2.327 -0.261
H 0.697 1.671 -1.858
H 1.611 1.597 0.214
H -0.648 -0.598 -1.951
H 0.990 -0.906 -1.207
H -0.238 -1.218 2.284
H 1.224 -0.846 1.286

Product (Å), -1.29 eV from the start
Si 0.080 1.976 0.239
C 0.280 -1.506 -1.275
C -0.474 -1.123 -0.249
Cl -2.201 -1.210 -0.335
C 0.061 -0.577 1.041
O -0.333 0.761 1.267
H -0.180 3.226 0.965
H -0.710 1.937 -1.006
H 1.512 1.860 -0.112
H -0.152 -1.896 -2.185
H 1.355 -1.428 -1.201
H -0.315 -1.166 1.877
H 1.151 -0.658 1.016

Changing bonds at start, saddle and product (Å; atoms numbered as listed): Si1–C2 1.88, 2.05, 3.80; C3–O6 1.41, 1.93, 2.42; Si1–O6 2.99, 1.95, 1.64